Calculated reaction path (electronic energies, gas phase; ±0.03 eV)

CC[C@](O)(OC)[C@H](N)C=O → CCC(=O)OC.N/C=C/O

Reactant (Å):
C 0.26 2.39 0.24
C -0.81 1.33 0.42
C -0.50 -0.01 -0.24
O -0.49 0.10 -1.63
O -1.56 -0.84 0.16
C -1.75 -2.03 -0.59
C 0.83 -0.65 0.24
N 0.86 -0.70 1.70
C 2.05 0.07 -0.28
O 2.27 0.22 -1.46
H 0.55 2.51 -0.80
H 1.16 2.15 0.82
H -0.10 3.35 0.60
H -1.74 1.65 -0.04
H -1.01 1.16 1.48
H 0.42 0.12 -1.95
H -0.86 -2.67 -0.59
H -2.02 -1.80 -1.62
H -2.56 -2.56 -0.11
H 0.86 -1.64 -0.24
H -0.04 -1.02 2.03
H 1.55 -1.36 2.02
H 2.76 0.43 0.49

Transition state (Å), 1.25 eV above it:
C 0.17 2.41 0.22
C -0.86 1.32 0.44
C -0.61 0.05 -0.35
O -0.31 0.11 -1.60
O -1.52 -0.89 0.05
C -1.72 -1.97 -0.86
C 1.04 -0.78 0.48
N 0.96 -0.71 1.91
C 2.00 -0.03 -0.18
O 2.05 -0.01 -1.46
H 0.37 2.55 -0.84
H 1.10 2.19 0.73
H -0.21 3.35 0.62
H -1.84 1.65 0.09
H -0.96 1.07 1.49
H 0.90 -0.01 -1.73
H -0.80 -2.55 -1.00
H -2.05 -1.61 -1.83
H -2.48 -2.60 -0.40
H 0.77 -1.71 -0.02
H 0.01 -0.86 2.20
H 1.52 -1.43 2.34
H 2.66 0.64 0.37

Product (Å), at -0.06 eV:
C -0.43 2.56 -0.60
C -1.31 1.45 -0.05
C -1.13 0.15 -0.78
O -0.23 -0.12 -1.54
O -2.11 -0.72 -0.48
C -1.99 -2.00 -1.11
C 1.65 -0.87 1.21
N 1.92 -1.27 2.56
C 2.49 -0.02 0.61
O 2.39 0.47 -0.65
H -0.64 2.73 -1.66
H 0.62 2.32 -0.50
H -0.63 3.49 -0.07
H -2.36 1.71 -0.08
H -1.07 1.25 1.00
H 1.56 0.19 -1.05
H -1.03 -2.45 -0.87
H -2.06 -1.89 -2.19
H -2.80 -2.59 -0.72
H 0.79 -1.26 0.68
H 1.16 -1.02 3.18
H 2.03 -2.27 2.63
H 3.36 0.35 1.14

Changing bonds at start, saddle and product (Å; atoms numbered as listed): C3-C7 1.55, 2.03, 3.57; O4-H16 0.97, 1.23, 1.88; O10-H16 1.92, 1.17, 0.97